Addition, calculated (gas phase, electronic energies; relative to separate molecules; closed-shell steps only)

reaction energy, barrier in kJ/mol
C1=CCC=C1.O=C/C=C\Br | O=CC(CBr)C1C=CC=C1 | -101 ± 3 | 142 ± 3
Cl.O=C/C=C/CCO | O/C=C/C(Cl)CCO | -32 ± 2 | 146 ± 2
C=CC=O.P | O/C=C\CP | -64 ± 1 | 156 ± 2
C=COC.O=C/C=C/C(F)F | COCCC(C=C=O)C(F)F | -92 ± 3 | 167 ± 9
CCn1nco[pH]o1.O=C(Cl)NO | CCn1ncop(OC(Cl)NO)o1 | -87 ± 4 | 171 ± 4
O=C/C=C\Br.O=CO | O=COC(C=O)CBr | -56 ± 2 | 175 ± 2
NCc1ccncc1.c1ccncc1 | N/C=C1\C=CN=C[C@H]1[C@@H]1C=CC=CN1 | 119 ± 4 | 185 ± 4
CC(N)NF.Sc1c[nH]oss1 | C[C@H](N)N(F)[C@@H]1NOSS[C@H]1S | -48 ± 4 | 229 ± 4
BC.NCc1ccc(Cl)cc1 | BC[C@@]1(Cl)C=C[C@H](CN)C=C1 | 41 ± 3 | 284 ± 4
C1=CCC=C1.CCCN | NCCCC1CC=CC1 | -76 ± 3 | 381 ± 3